N#CBr with 9 partners: lowest computed barriers found (gas phase, no zero-point energy; reactants and products apart)

| partner | products | barrier (kcal/mol) | reaction energy (kcal/mol) |
|---|---|---|---|
| vinyl alcohol | N=C(Br)CC=O | 19.1 ± 0.4 | -28.2 ± 0.4 |
| 1-methoxybutadiene | COC1C=CCC(Br)=N1 | 21.1 ± 0.6 | -34.2 ± 0.6 |
| hydroxylamine | Br.N#CNO | 21.9 ± 0.4 | -4.4 ± 0.4 |
| isoprene | CC1=CCN=C(Br)C1 | 24.7 ± 0.6 | -36.3 ± 0.6 |
| pyridine | BrC1=N[C@H]2C=C[C@@H]1C=N2 | 36.7 ± 0.7 | 7.7 ± 0.7 |
| hydrazine | N=C(Br)NN | 39.8 ± 0.4 | -29.1 ± 0.4 |
| methanol | Br.COC#N | 41.8 ± 0.4 | -1.7 ± 0.4 |
| ammonia | N=C(N)Br | 44.2 ± 0.3 | -22.8 ± 0.3 |
| hydrogen fluoride | N=C(F)Br | 49.8 ± 0.3 | -9.6 ± 0.3 |